Isomers by computed energy, kcal/mol (gas phase, electronic energies; best shapes found)

N#CCCC(=N)C=N < N#C[C@@H]1CC(=N)[C@H]1N < N=C1CC=C=NC1N
0.0, 9.1 ± 0.6, 44.5 ± 0.6

C=C(F)/C=C1\CCNO1 < C=C1C=C(F)CN(C)O1 < C=NOC(=C)CC(=C)F
0.0, 3.5 ± 0.6, 11.1 ± 0.6

COCC(=O)CN < COC(C=O)CN < CO/C(=C/N)CO < COC1(CN)CO1
0.0, 3.2 ± 0.5, 9.3 ± 0.5, 17.3 ± 0.5

C=C=C/C(C#N)=N/CC < C/C=N/C1(C#N)C=C1C < C=C=CC(=C=N)/N=C/C < C=C1C=C(C#[NH+])[N-]C1C < C=C=CC1(/N=C/C)C=N1
0.0, 11.2 ± 0.7, 26.6 ± 0.6, 35.2 ± 2.2, 39.6 ± 0.6

CCC1=C[C@@H]2P[C@]2(C)[C@@H](C)C1 < CCC1=CC(P)C(C)=C(C)C1 < C/C=C(\C)C/C(=C\C=P)CC
0.0, 0.8 ± 0.8, 20.1 ± 0.8

[NH2+]=C/C(C#C[S-])=C/S < NC(C#CC=S)C=S < N[C@@H]1C(=C=C=S)[C@@H]1S
0.0, 11.1 ± 0.6, 23.9 ± 0.6